Calculated barriers (gas phase, electronic energies; closed-shell steps only)

# Cl/C=C/Br
- C=C(Cl)Br: activation energy 82.6 ± 2.0 kcal/mol
- Br.C#CCl: activation energy 82.9 ± 0.3 kcal/mol
- C#CBr.Cl: activation energy 84.1 ± 0.3 kcal/mol

# C=CC/C=C/Br
- C=C[C@H]1C[C@@H]1Br: activation energy 64.7 ± 0.5 kcal/mol
- C/C=C/C=C/Br: activation energy 77.5 ± 0.4 kcal/mol

# O=C(O)/C=C/Br
- C=CBr.O=C=O: activation energy 71.2 ± 0.4 kcal/mol
- OC(O)=C=CBr: activation energy 75.1 ± 0.4 kcal/mol
- Br.C#CC(=O)O: activation energy 81.8 ± 0.4 kcal/mol
- O.O=C=C=CBr: activation energy 83.8 ± 0.4 kcal/mol

# N#Cc1ccc(/C=C\Br)cc1
- N#CC1=C[C@H]2C(=C[C@H]2Br)C=C1: activation energy 63.9 ± 0.8 kcal/mol